Loss of methane, calculated (gas phase, electronic energies; closed-shell steps only; machine-learned potential)

barrier in kcal/mol
C/N=C(\SC)N1C(C)=CC1C → C.C=NC(=S)N1C(C)=CC1C: 68 ± 1
CC(C)=NC(C)(S)[SiH](C)C → C.C=C(C)/N=C(\S)[SiH](C)C: 77 ± 1
CC1=NC(C)(C)C(=O)C1 → C.CC1=CC(=O)C(C)=N1: 80 ± 1
CC/C=C(\C)C(O)[SiH3] → C.C=CC(=C)C(O)[SiH3]: 80 ± 2
CP1CCOC1(C)N → C.CP1CCOC1=N: 84 ± 2
C[C@@H](N)[C@@H]1OC1(C)C → C.CC1(C)OC1C=N: 85 ± 2
CC(=O)N(N)CON → C.NN1CONC1=O: 88 ± 1
C=CC(C)(O)ONC → C.C=CC(=O)ONC: 89 ± 1
CC(O)C(=C=O)PCPO → C.O=C=C(C=O)PCPO: 89 ± 1
CC(C)CB(N)O → C.C/C=C/B(N)O: 95 ± 2
C[C@@H]1[C@@H](F)[C@@]1(C)P → C.C[C@H]1C(=P)[C@@H]1F: 96 ± 2
CC(=N)N(C)/N=C(\S)C(C)N → C.CC(N)/C(S)=N/N(C)C#N: 110 ± 1